Loss of formaldehyde, calculated barrier and reaction energy (gas phase, no zero-point energy; products apart; closed-shell steps only)

barrier, reaction energy in kcal/mol
OCO/C(Cl)=C\Cl | C=O.O=C(Cl)CCl | 29 ± 1 | -5 ± 1
C=C(/N=C/C(C)(N)O)OC | C=C=NCC(C)(N)O.C=O | 57 ± 1 | 25 ± 1
C=C(C)C(N)(Cl)CO | C=O.CC(C)=C(N)Cl | 49 ± 1 | 22 ± 1
COC1C=CCNSC1=N | C=O.N=C1C=CCCNS1 | 53 ± 1 | 8 ± 1
CCC(C)(C)C(C)(C)OC | C=O.CCC(C)(C)C(C)C | 86 ± 2 | 9 ± 1
CN1SCOC=NC1=O | C=O.Cn1scnc1=O | 52 ± 1 | 10 ± 1
C=C(C)C#CP(S)OC | C=C(C)C=C=PS.C=O | 52 ± 1 | 28 ± 1
CON=C=C=O | C=O.[C-]#[N+]C=O | 62 ± 1 | -31 ± 1
C=C(C)C(COC)NP | C=O.CC/C(C)=C\NP | 85 ± 1 | 6 ± 1
C=C(C)CCOCSC | C=C(C)CCSC.C=O | 73 ± 1 | 13 ± 1
OCO/C(Cl)=C\Cl | C=O.O/C(Cl)=C\Cl | 48 ± 1 | 11 ± 1
C=C(OC)/C(=C\F)OC | C=O.COC(C)=C=CF | 62 ± 1 | 20 ± 1